Lowest calculated barriers found (gas phase, electronic energies; products apart, ions in contact; closed-shell steps only; machine-learned potential)

From CO[C@](N)(O)[C@](C)(S)N(C)O
* CN(O)C(C)(S)C(N)=O.CO, ΔE = 1.2 ± 0.8 kcal/mol   activation energy 43.5 ± 0.8 kcal/mol
* C=N[C@@](C)(S)[C@@](N)(O)OC.O, ΔE = -20.5 ± 0.8 kcal/mol   activation energy 69.1 ± 0.8 kcal/mol

From C#CCC1=C(C(C)(C)Cl)C1
* C#C/C=C1\CC1=C(C)C.Cl, ΔE = 9.1 ± 0.7 kcal/mol   activation energy 36.6 ± 0.7 kcal/mol
* C#CCC1=CC1=C(C)C.Cl, ΔE = 24.3 ± 0.7 kcal/mol   activation energy 45.5 ± 0.7 kcal/mol

From CCC#CSCC(F)Br
* C=C(F)Br.CCC=C=S, ΔE = 15.8 ± 0.6 kcal/mol   activation energy 50.1 ± 0.6 kcal/mol
* Br.CCC#CS/C=C\F, ΔE = 22.5 ± 0.7 kcal/mol   activation energy 60.2 ± 0.7 kcal/mol
* CCC#CS/C=C/Br.F, ΔE = 16.0 ± 0.6 kcal/mol   activation energy 68.7 ± 0.6 kcal/mol
* C#CCC.FC(Br)C=S, ΔE = 27.3 ± 0.6 kcal/mol   activation energy 80.0 ± 2.1 kcal/mol
* CC/C(F)=C1\SCC1Br, ΔE = -16.8 ± 0.6 kcal/mol   activation energy 94.0 ± 0.6 kcal/mol

From NCC1(O)CCOO1
* C=[NH2+].O=C(O)CC[O-], ΔE = 22.7 ± 2.1 kcal/mol   activation energy 31.3 ± 2.1 kcal/mol
* NCC(=O)CCOO, ΔE = 9.1 ± 0.6 kcal/mol   activation energy 42.8 ± 0.6 kcal/mol
* N/C=C(\O)CCOO, ΔE = 14.7 ± 0.6 kcal/mol   activation energy 58.7 ± 0.6 kcal/mol
* N/C=C1\CCOO1.O, ΔE = 21.2 ± 0.6 kcal/mol   activation energy 70.2 ± 0.6 kcal/mol
* NCC1=CCOO1.O, ΔE = 22.8 ± 0.6 kcal/mol   activation energy 75.8 ± 0.6 kcal/mol
* C=CC(O)(CN)OO, ΔE = 12.7 ± 0.6 kcal/mol   activation energy 84.5 ± 0.6 kcal/mol

From C[C@H](F)[C@@H]1C=CCN(C)O1
* CNC/C=C\C(=O)C(C)F, ΔE = -27.6 ± 0.7 kcal/mol   activation energy 62.7 ± 0.7 kcal/mol
* C/N=C\C=C/[C@H](O)[C@H](C)F, ΔE = -22.4 ± 0.7 kcal/mol   activation energy 63.3 ± 2.1 kcal/mol
* C=NC/C=C\[C@H](O)[C@H](C)F, ΔE = -20.1 ± 0.7 kcal/mol   activation energy 63.8 ± 0.7 kcal/mol

From O=CC(Br)=C=C=S
* Br.O=C=C=C=C=S, ΔE = 31.0 ± 2.1 kcal/mol   activation energy 53.7 ± 2.1 kcal/mol
* O=CC#CC#[S+].[Br-], ΔE = 52.6 ± 2.1 kcal/mol   activation energy 54.4 ± 2.1 kcal/mol
* O=C(Br)C=C=C=S, ΔE = -7.5 ± 0.5 kcal/mol   activation energy 63.6 ± 0.5 kcal/mol
* O=C=C(Br)C#CS, ΔE = 7.5 ± 0.5 kcal/mol   activation energy 65.3 ± 0.7 kcal/mol
* [OH+]=C=C(Br)C#C[S-], ΔE = 49.3 ± 0.5 kcal/mol   activation energy 85.0 ± 0.5 kcal/mol

From FC(CS)CCl
* ClCC1CS1.F, ΔE = 10.4 ± 0.4 kcal/mol   activation energy 57.9 ± 0.4 kcal/mol
* F.S/C=C/CCl, ΔE = 14.2 ± 0.4 kcal/mol   activation energy 63.2 ± 0.4 kcal/mol
* FCC(Cl)CS, ΔE = 2.2 ± 0.4 kcal/mol   activation energy 64.2 ± 0.4 kcal/mol
* F.SC/C=C/Cl, ΔE = 15.3 ± 0.4 kcal/mol   activation energy 64.8 ± 0.4 kcal/mol
* F.SC/C=C\Cl, ΔE = 14.7 ± 0.4 kcal/mol   activation energy 67.8 ± 0.4 kcal/mol
* C=C(F)CS.Cl, ΔE = 18.1 ± 0.4 kcal/mol   activation energy 68.4 ± 0.4 kcal/mol
* CC(F)(Cl)CS, ΔE = -4.5 ± 0.4 kcal/mol   activation energy 77.9 ± 0.4 kcal/mol
* C=C(F)CCl.S, ΔE = 22.0 ± 0.4 kcal/mol   activation energy 81.1 ± 2.0 kcal/mol
* FC(S)CCCl, ΔE = 0.2 ± 0.4 kcal/mol   activation energy 87.8 ± 0.4 kcal/mol
* C=S.FCCCl, ΔE = 30.4 ± 0.4 kcal/mol   activation energy 88.9 ± 2.0 kcal/mol

From C/C(O)=C(\S)C=S
* CC(=O)/C(S)=C\S, ΔE = 1.2 ± 0.5 kcal/mol   activation energy 5.0 ± 0.5 kcal/mol
* CC1(O)S/C1=C\S, ΔE = 17.3 ± 0.5 kcal/mol   activation energy 30.6 ± 0.5 kcal/mol
* C[C@]1(O)C(=S)[C@@H]1S, ΔE = 35.2 ± 0.5 kcal/mol   activation energy 41.4 ± 0.5 kcal/mol
* CC(=O)C(=S)CS, ΔE = 2.4 ± 0.5 kcal/mol   activation energy 55.5 ± 2.1 kcal/mol